Isomers, calculated energies in kcal/mol (gas phase, no zero-point energy; best shapes found; machine-learned potential)

isomer,energy
ClC1C=NCS1,0.0
C=NCC(=S)Cl,20.4 ± 0.4
C=N/C=C(/S)Cl,22.8 ± 0.4
C=NSC(=C)Cl,27.6 ± 0.4
ClC12CN1CS2,38.8 ± 0.4

isomer,energy
C#CC1=COC(=S)C1=C,0.0
C#C/C(C=O)=C1\SC1=C,28.1 ± 0.6
C#C/C(C=O)=C1/SC1=C,28.9 ± 0.6
C#CC(=S)C(=C=C)C=O,31.2 ± 0.6
C#CC1(C=O)C(=C)C1=S,47.5 ± 0.6
C#C/C(=C\[O-])C(=C)C#[S+],55.7 ± 2.1